Computed reactions, easiest found (gas phase, electronic energies; products apart)

reaction, reaction energy, barrier (kcal/mol)
CCC(=C=O)C(C)Cl>>C/C=C(/CC)C(=O)Cl,-10.0 ± 0.6,33.3 ± 0.6
CCC(=C=O)C(C)Cl>>CC(Cl)C1(C=O)CC1,3.2 ± 0.6,62.3 ± 2.1
CCC(=C=O)C(C)Cl>>C=C.CC(Cl)C#CO,59.5 ± 0.6,72.5 ± 0.6
CCC(=C=O)C(C)Cl>>C=CCl.CCC#CO,58.0 ± 0.6,75.5 ± 0.6
CCC(=C=O)C(C)Cl>>CC[C@H]1C(=O)C[C@H]1Cl,-0.3 ± 0.6,79.0 ± 0.6